Computed reactions and their energies (gas phase, no zero-point energy; reactants and products apart; closed-shell steps only; from a machine-learned potential, ±0.9 kcal/mol)

C=COC.C[Si](C)(Cl)CF
1. CO[C@H](C)C[Si@@](C)(Cl)CF; ΔE = -21.1 kcal/mol
2. CO[C@H](C)C[Si@](C)(Cl)CF; ΔE = -19.5 kcal/mol  (addition)
3. CO[C@H](C)[C@H](F)[Si](C)(C)Cl; ΔE = -22.9 kcal/mol  (addition)
4. COCCC(F)[Si](C)(C)Cl; ΔE = -22.4 kcal/mol  (addition)
5. C[OH+][CH-]CC(F)[Si](C)(C)Cl; ΔE = 55.7 kcal/mol  (addition)
6. COCCC[Si](C)(Cl)CF; ΔE = -16.1 kcal/mol  (addition)

C/C(S)=C(/C)Cl.CCC#CPS
1. C=C(S)C(C)(Cl)/C(=C/CC)PS; ΔE = -28.0 kcal/mol  (addition)

CN(C)C[Si](C)(C)Cl.FB(F)F
1. CN(C)C[Si](C)(Cl)CF.FBF; ΔE = 60.9 kcal/mol

BO.C[Si](C)(Cl)Cc1ccc(Cl)cc1
1. C[Si](C)(Cl)CC1=CCC(Cl)(BO)C=C1; ΔE = -1.1 kcal/mol  (addition)
2. C[Si](C)(Cl)CC1(BO)C=CC(Cl)=CC1; ΔE = 5.6 kcal/mol  (addition)
3. C[Si](C)(Cl)CC1=CC(BO)C(Cl)=CC1; ΔE = 0.1 kcal/mol  (addition)
4. C[Si](C)(Cl)CC1=CCC(Cl)=CC1BO; ΔE = -0.7 kcal/mol  (addition)
5. C[Si](C)(Cl)C[C@@H]1C=C[C@@](Cl)(BO)C=C1; ΔE = 3.2 kcal/mol  (addition)
6. C[Si](C)(Cl)C[C@@]1(BO)C=C[C@@H](Cl)C=C1; ΔE = 4.7 kcal/mol  (addition)
7. BO[Si](C)(C)Cl.Cc1ccc(Cl)cc1; ΔE = -23.0 kcal/mol
8. BO[C@@]1(Cl)C=C[C@H](C[Si](C)(C)Cl)C=C1; ΔE = 24.4 kcal/mol  (addition)

C[Si](C)(Cl)CC(F)F.Oc1ccccc1
1. C.C[Si](Cl)(CC(F)F)Oc1ccccc1; ΔE = -25.9 kcal/mol
2. C[Si](C)(Cl)CC(F)(F)C1(O)C=CCC=C1; ΔE = 10.1 kcal/mol  (addition)
3. C[Si@](Cl)(CC(F)F)C[C@@H]1C=CCC=C1O; ΔE = 13.4 kcal/mol  (addition)

C=CN(C)C.COC[Si](C)(C)Cl
1. COC[Si@](C)(Cl)C[C@H](C)N(C)C; ΔE = -16.4 kcal/mol  (addition)
2. COC[Si](C)(Cl)CC[CH-][NH+](C)C; ΔE = 40.6 kcal/mol  (addition)
3. C=CCOC[Si](C)(C)Cl.CNC; ΔE = 0.9 kcal/mol